Loss of methane, calculated barrier and reaction energy (electronic energies, gas phase; products apart; closed-shell steps only)

(barrier, reaction energy; kcal/mol)
CC(C)C(C)C(C)(C)S>>C.CC(=S)C(C)C(C)C  85 ± 2  12 ± 1
CC/C=C(\NCC)C(C)(O)O>>C.CC/C=C(\NCC)C(=O)O  82 ± 1  -6 ± 1
C=C[SiH](C)C>>C.C=C[SiH]=C  95 ± 1  51 ± 1
C[BH2-]O/C=C\C=[NH+]/C(C)=O>>C.C[BH2-]O/C=C\C=N/C#[O+]  88 ± 1  20 ± 1
CCC(C)C(C)(C)NC>>C.CCC(C)/C(C)=N/C  80 ± 2  10 ± 1
CC[C@@H](N)[C@@H](C)[C@@](C)(O)F>>C.CC[C@@H](N)[C@@H](C)C(=O)F  93 ± 1  6 ± 1
C=COC(C)(C)C(BC)C=N>>C.C=CO/C(C)=C(\BC)C=N  85 ± 1  11 ± 1
CC/N=C(\C)N(C)O>>C.C=NC(=C)N(C)O  83 ± 1  31 ± 1
C/C(O)=C\C(C)(C)O>>C.CC(=O)/C=C(\C)O  84 ± 1  2 ± 1
CC[Si](C)(C)C/C(C)=C\P>>C.C=[Si](CC)C/C(C)=C\P  94 ± 1  52 ± 1